Easiest reactions found, calculated (gas phase, no zero-point energy; reactants and products apart; closed-shell steps only; from a machine-learned potential)

C/C([O-])=C\C(=O)CS

| product | reaction energy (kcal/mol) | barrier (kcal/mol) | kind |
|---|---|---|---|
| CC(=O)CC(=O)C[S-] | -2.9 ± 0.6 | 14.4 ± 0.6 | [1,4] hydrogen shift |
| C=C(O)/C=C(/[O-])CS | 21.4 ± 0.6 | 53.9 ± 0.6 | [1,3] hydrogen shift |
| CC(=O)C/C([O-])=C\S | 10.7 ± 0.6 | 64.2 ± 0.6 | [1,3] hydrogen shift |

C#CC1CCC1.CCC(Cl)=C=O

| product | reaction energy (kcal/mol) | barrier (kcal/mol) | kind |
|---|---|---|---|
| C#C[C@@H]1C[C@@H](/C(O)=C(\Cl)CC)C1 | -25.8 ± 0.8 | 63.7 ± 0.9 | addition |

C=N/C(CP)=C(/CC)CN

| product | reaction energy (kcal/mol) | barrier (kcal/mol) | kind |
|---|---|---|---|
| CCC(=C\N)/C(CP)=N\C | -8.5 ± 0.7 | 28.9 ± 0.8 | [1,5] hydrogen shift |
| C=P.CCC(=C=NC)CN | 31.3 ± 0.7 | 52.5 ± 0.7 |  |
| C=N[C@]1([C@@H](CC)CN)CP1 | 1.6 ± 0.7 | 57.5 ± 2.1 |  |
| C=NC(=C)/C(=C\C)CN.P | 23.3 ± 0.7 | 58.8 ± 2.1 |  |
| C/N=C(/CP)C1(CN)CC1 | 5.1 ± 0.7 | 72.8 ± 0.8 |  |

C/C=C/C(N)F.OC1N[SiH2]1

| product | reaction energy (kcal/mol) | barrier (kcal/mol) | kind |
|---|---|---|---|
| C[C@H](C[C@H](N)F)N1[SiH2][C@@H]1O | -18.2 ± 0.7 | 51.7 ± 0.7 | addition |
| CC[C@H]([C@@H](N)F)N1[SiH2][C@H]1O | -18.3 ± 0.7 | 63.8 ± 0.7 | addition |

COC(C)(OO)/C(O)=N/O

| product | reaction energy (kcal/mol) | barrier (kcal/mol) | kind |
|---|---|---|---|
| COC(C)(N=C=O)OO.O | -34.9 ± 0.7 | 38.5 ± 0.7 | loss of water |
| COC(C)=O.ON=C(O)O | -70.7 ± 0.7 | 53.2 ± 2.1 |  |
| COC(C)(OO)C(=O)NO | -3.2 ± 0.7 | 80.8 ± 0.7 |  |

CCNN=O

| product | reaction energy (kcal/mol) | barrier (kcal/mol) | kind |
|---|---|---|---|
| CC/N=N/O | -1.1 ± 0.3 | 32.4 ± 0.4 | [1,3] hydrogen shift |
| CCON=N | 5.7 ± 0.3 | 56.0 ± 0.3 | [1,3] shift of a group |
| CC=N.N=O | 29.0 ± 2.0 | 57.5 ± 0.4 |  |
| C=C.N=NO | 23.8 ± 0.3 | 64.8 ± 0.4 | loss of ethylene |
| C=N.CN=O | 31.5 ± 0.4 | 79.7 ± 0.3 |  |